Calculated reactions (gas phase, no zero-point energy; relative to separate molecules; from a machine-learned potential, ±0.9 kcal/mol)

CNC(C=S)[OH:3].C[C@H]1[C:1]2=N[C@:2]12F → CN[C@@H](C=S)[O:3][C@@H:1]1N=[C:2](F)[C@H]1C (two become one): broken C1–C2, O3–H4; formed C1–O3, C1–H4; barrier 21.1 kcal/mol